Easiest reactions found, calculated (gas phase, electronic energies; relative to separate molecules; products apart, ions in contact; closed-shell steps only)

O=C(Cl)Cc1ccc(F)cc1.O=P(O)(O)O

| product | barrier (kcal/mol) | reaction energy (kcal/mol) | kind |
|---|---|---|---|
| O=P(O)(O)OC(O)(Cl)Cc1ccc(F)cc1 | 11 ± 1 | -7 ± 1 | addition |
| O=C(Cl)C[C@@H]1C=CC(F)=C[C@H]1OP(=O)(O)O | 46 ± 1 | 18 ± 1 | addition |

CO/C=C(\N)C(C)(Cl)CN

| product | barrier (kcal/mol) | reaction energy (kcal/mol) | kind |
|---|---|---|---|
| C=C(CN)/C(N)=C/OC.Cl | 36 ± 1 | 19 ± 1 | loss of hydrogen chloride |
| CO/C=C(N)/C(C)=C/N.Cl | 38 ± 1 | 13 ± 1 | loss of hydrogen chloride |
| C[NH2+]/C(=C\[O-])C(C)(Cl)CN | 55 ± 2 | 5 ± 1 | [1,4] shift of a group |

C=C1CC(C)CC(CO)=C1O

| product | barrier (kcal/mol) | reaction energy (kcal/mol) | kind |
|---|---|---|---|
| C=C1CC(C)CC(=C)C1=O.O | 32 ± 1 | 7 ± 1 | loss of water |
| C[C@@H]1C[C@@]2(CO)C(=O)[C@@]2(C)C1 | 53 ± 1 | 19 ± 1 |  |
| C=C1C[C@@H]2C[C@H](CO)[C@@]1(O)C2 | 69 ± 2 | 0 ± 1 |  |
| CC1=C(O)C(CO)=CC(C)C1 | 71 ± 1 | 0 ± 1 | [1,5] hydrogen shift |

C#CCCC(=O)Cl.O=[O+][O-]

| product | barrier (kcal/mol) | reaction energy (kcal/mol) | kind |
|---|---|---|---|
| O=C(Cl)CCC1=COOO1 | 9 ± 1 | -63 ± 1 | [3+2] cycloaddition |

C#[N+][O-].CC#CCC(=O)Cl

| product | barrier (kcal/mol) | reaction energy (kcal/mol) | kind |
|---|---|---|---|
| Cc1oncc1CC(=O)Cl | 15 ± 1 | -80 ± 1 | [3+2] cycloaddition |
| Cc1cnoc1CC(=O)Cl | 15 ± 1 | -78 ± 1 | [3+2] cycloaddition |
| CC#CCC1(Cl)OC=NO1 | 20 ± 1 | -31 ± 1 | [3+2] cycloaddition |

COCCC(=O)Cl.NN

| product | barrier (kcal/mol) | reaction energy (kcal/mol) | kind |
|---|---|---|---|
| COCCC(=O)NN.Cl | 14 ± 1 | -17 ± 1 |  |

CC(C)=C1COCC1ON

| product | barrier (kcal/mol) | reaction energy (kcal/mol) | kind |
|---|---|---|---|
| C=C(C(C)C)C(C=O)ON | 76 ± 2 | 2 ± 1 |  |

BC.O=C(O)CC(=O)Cl

| product | barrier (kcal/mol) | reaction energy (kcal/mol) | kind |
|---|---|---|---|
| CBCl.O=CCC(=O)O | 9 ± 1 | -30 ± 1 |  |
| CBO.O=CCC(=O)Cl | 13 ± 1 | -30 ± 1 |  |

C1=CCC=C1.C=CCC(=O)Cl

| product | barrier (kcal/mol) | reaction energy (kcal/mol) | kind |
|---|---|---|---|
| O=C(Cl)C[C@@H]1C[C@H]2C=C[C@@H]1C2 | 21 ± 1 | -29 ± 1 | [4+2] cycloaddition |
| O=C(Cl)C[C@@H]1C[C@@H]2C=C[C@H]1C2 | 21 ± 1 | -30 ± 1 | [4+2] cycloaddition |
| C=C/C=C(/Cl)OC1C=CCC1 | 31 ± 1 | 2 ± 1 | addition |
| C=CC[C@@](O)(Cl)[C@@H]1C=C=CC1 | 94 ± 1 | 56 ± 2 | addition |

C[BH2-]/[O+]=C(/F)C[SiH3]

| product | barrier (kcal/mol) | reaction energy (kcal/mol) | kind |
|---|---|---|---|
| CBOC(F)C[SiH3] | 15 ± 1 | -35 ± 1 | [1,3] hydrogen shift |
| BC.F.O=C=C[SiH3] | 63 ± 1 | 33 ± 1 |  |

N#CC(O)/C=C\[O-]

| product | barrier (kcal/mol) | reaction energy (kcal/mol) | kind |
|---|---|---|---|
| C#N.O=C/C=C/[O-] | 27 ± 1 | -7 ± 1 | loss of hydrogen cyanide |
| N#C/C=C/C([O-])O | 38 ± 1 | 8 ± 1 | [1,3] shift of a group |
| N#C/[C-]=C/C=O.O | 38 ± 1 | 19 ± 1 | loss of water |
| N#C/C=C/C=O.[OH-] | 57 ± 2 | 55 ± 2 | dissociation |

NC1OCCP1F

| product | barrier (kcal/mol) | reaction energy (kcal/mol) | kind |
|---|---|---|---|
| NP1CCOC1F | 52 ± 1 | 10 ± 1 |  |
| N=COCCPF | 54 ± 1 | 9 ± 1 |  |
| N=CP(F)CCO | 54 ± 1 | 14 ± 1 |  |
| F.NC1OCC=P1 | 64 ± 1 | 38 ± 1 | loss of hydrogen fluoride |
| F.N=CPCC=O | 65 ± 1 | 41 ± 1 | loss of hydrogen fluoride |
| N/C=P(\F)=C\CO | 67 ± 1 | 49 ± 1 |  |
| F.NC1=PCCO1 | 72 ± 1 | 25 ± 1 | loss of hydrogen fluoride |